Calculated reactions, lowest barriers found (electronic energies, gas phase; reactants and products apart; closed-shell steps only; ±0.7 kcal/mol)

C#N.O=C1C=C(O)C(=O)O1

| product | barrier (kcal/mol) | reaction energy (kcal/mol) | kind |
|---|---|---|---|
| N=CC1C(=O)OC(=O)C1=O | 29.9 | -0.9 | addition |
| N=COC1=CC(=O)OC1=O | 48.1 | -3.9 | addition |
| C=NC1C(=O)OC(=O)C1=O | 50.8 | 8.3 | addition |
| N=COC1=C=C(O)C(=O)O1 | 63.4 | 58.4 | addition |
| O=C1OC2=CC1(O)N=CO2 | 75.0 | 66.5 | [4+2] cycloaddition |

C/N=C1\OCC1C

| product | barrier (kcal/mol) | reaction energy (kcal/mol) | kind |
|---|---|---|---|
| C=CC.CN=C=O | 55.1 | -3.3 | retro-[2+2] cycloaddition |
| CNC1=C(C)CO1 | 90.2 | 18.2 | [1,3] hydrogen shift |

CC1=C2C(=O)C(F)CN2C1

| product | barrier (kcal/mol) | reaction energy (kcal/mol) | kind |
|---|---|---|---|
| C=C(C)C1=NCC(F)C1=O | 21.5 | -29.5 | ring opening |
| C=C1CN2CC(F)C(O)=C12 | 40.6 | 8.1 | [1,5] hydrogen shift |
| CC1=C2C(=O)C=CN2C1.F | 63.1 | 2.3 | loss of hydrogen fluoride |
| CC1=CN(CCF)C1=C=O | 82.4 | 20.2 |  |
| CC1=CN(CC(F)=C=O)C1 | 86.2 | 26.5 |  |

C=CO.O=C1C=C(CF)C(=O)O1

| product | barrier (kcal/mol) | reaction energy (kcal/mol) | kind |
|---|---|---|---|
| O=CCC1(O)OC(=O)C=C1CF | 19.1 | -16.7 | addition |
| O=CCC1(O)C=C(CF)C(=O)O1 | 21.1 | -14.8 | addition |
| O=CC[C@@H]1C(=O)OC(=O)[C@H]1CF | 23.4 | -32.5 | addition |
| O=CCC1(CF)CC(=O)OC1=O | 23.7 | -32.3 | addition |
| C[C@@H](O)[C@H]1C(=O)OC(=O)/C1=C/F | 34.0 | -24.1 | addition |
| C=COC(=O)/C=C(/CF)C(=O)O | 36.4 | -7.9 |  |
| C=COC1(O)C=C(CF)C(=O)O1 | 40.6 | -2.5 | addition |